Calculated reactions (gas phase, no zero-point energy; relative to separate molecules; ±0.6 kcal/mol)

Reactions of CC1=CCC=C1CS
- CC1=C(CS)CC=C1: barrier 30.8 kcal/mol  ([1,5] hydrogen shift)
- CC1=C(CS)C=CC1: barrier 30.9 kcal/mol  ([1,5] hydrogen shift)
- CC1=C2CSC2CC1: barrier 64.8 kcal/mol
- C=S.CC1=CCC=C1: barrier 84.9 kcal/mol
- SCC1=C2CC2CC1: barrier 126.0 kcal/mol
Reactions of C=CC1=CC1N.CC1NC[SiH2]1
- C/C=C1/[C@@H](N)[C@H]1[Si@@H]1CN[C@@H]1C: barrier 26.9 kcal/mol  (addition)
- C/C=C1/[C@@H](N)[C@@H]1[Si@@H]1CN[C@@H]1C: barrier 27.7 kcal/mol  (addition)